Ring closure (ring of 6), calculated (gas phase, electronic energies; closed-shell steps only; ±0.7 kcal/mol)

reaction energy, barrier in kcal/mol
FC(F)(F)c1ccc(C2=CC2)cc1 | FC(F)(F)C12C=CC(=C3CC31)C=C2 | 66.7 | 90.0
CC(=O)/C=C(/[O-])Cc1cccs1 | CC(=O)[C@H]1C(=O)CC2=C[CH-][C@@H]1S2 | 53.8 | 68.8
C=C(C)N=C=C=COC=O | CC1=NC#CC(OC=O)C1 | 21.0 | 49.9
CC#C/C(CCC)=N\C=O | CCCC1=C=C(C)OC=N1 | 19.0 | 29.9
[BH3-]N=[N+]=COc1ccccc1 | [BH3-]N1N=C[O+]=C2C=CC=CC21 | 3.8 | 12.5
C=C/N=C1/NC1=C=O | O=C1CC=NC2=C1N2 | 8.1 | 38.1
C=C(ON)/C(F)=N\C#CF | NOC1=C(F)N=C=C(F)C1 | -0.3 | 30.1